Computed reactant, transition state and product (gas phase, no zero-point energy; ±0.6 kcal/mol)

O=N[C@@]12CC[C@]1(Br)C2 → O/N=C1\CC=C(Br)C1

Reactant (Å):
O -1.3 -1.2 -2.2
N -0.4 -0.4 -2.0
C -0.3 0.0 -0.7
C -0.9 -0.7 0.6
C 0.5 -0.4 1.3
C 1.1 0.2 0.1
Br 2.8 -0.1 -0.5
C 0.2 1.4 -0.4
H -1.8 -0.2 1.0
H -1.1 -1.7 0.4
H 1.0 -1.4 1.5
H 0.4 0.2 2.2
H 0.6 1.9 -1.2
H -0.3 2.0 0.4

Transition state (Å), 33 kcal/mol above it:
O -1.6 1.2 1.1
N -0.7 1.7 0.3
C 0.4 1.0 0.3
C 0.5 -0.3 1.2
C -0.5 -1.0 0.2
C -0.0 -0.6 -1.0
Br -0.9 -1.1 -2.6
C 1.0 0.6 -1.0
H 0.0 -0.1 2.2
H 1.5 -0.7 1.2
H -1.4 -0.2 0.6
H -0.8 -2.0 0.3
H 2.0 0.2 -1.0
H 0.8 1.3 -1.8

Product (Å), at -39 kcal/mol:
O -0.2 2.1 2.0
N 0.0 2.0 0.6
C 0.0 0.8 0.2
C -0.2 -0.5 0.9
C -0.1 -1.5 -0.2
C 0.2 -1.0 -1.3
Br 0.4 -1.9 -2.9
C 0.3 0.5 -1.3
H -1.2 -0.5 1.4
H 0.5 -0.7 1.7
H -0.4 1.2 2.4
H -0.2 -2.6 0.0
H 1.3 0.9 -1.6
H -0.5 1.0 -1.9

Bond lengths, start to saddle to product (Å; atoms in order): C3–C6 1.55, 2.12, 2.33; C5–H11 1.09, 1.26, 3.76; O1–H11 4.38, 1.49, 0.97